Computed reactions, easiest found (gas phase, electronic energies; reactants and products apart; closed-shell steps only; machine-learned potential)

Reactions of C1=CNCCN=1.C=CNC#CS
1. C=CNC(=C=S)C1=CNCCN1; energy change -75 ± 1 kcal/mol, activation energy 1 ± 1 kcal/mol
2. C=CN=C=C(S)C1=CNCCN1; energy change -74 ± 1 kcal/mol, activation energy 1 ± 1 kcal/mol

Reactions of C/C=C(\C)C(C)(C)N1CC1
1. C1=NC1.CCC(C)=C(C)C; energy change 26 ± 1 kcal/mol, activation energy 53 ± 1 kcal/mol
2. C=CNC(C)(C)/C(C)=C/C; energy change -16 ± 1 kcal/mol, activation energy 63 ± 1 kcal/mol

Reactions of CC[C@H](O)[C@@](C)(CC)SC
1. C=C(CC)C(O)CC.CS; energy change 24 ± 1 kcal/mol, activation energy 73 ± 1 kcal/mol
2. CC.CCC(C)(C=O)SC; energy change 14 ± 1 kcal/mol, activation energy 90 ± 1 kcal/mol
3. CCC(C)SC.CCC=O; energy change 15 ± 1 kcal/mol, activation energy 92 ± 1 kcal/mol
4. C.C/C=C(/SC)C(O)CC; energy change 20 ± 1 kcal/mol, activation energy 95 ± 2 kcal/mol
5. C/C=C/O.CCC(C)SC; energy change 23 ± 1 kcal/mol, activation energy 112 ± 1 kcal/mol

Reactions of COCC[Si](C)(C)Cl
1. C=C.CO[Si](C)(C)Cl; energy change -8 ± 1 kcal/mol, activation energy 46 ± 1 kcal/mol
2. C=C[Si](C)(C)Cl.CO; energy change 18 ± 1 kcal/mol, activation energy 65 ± 1 kcal/mol
3. C[Si]1(C)CCOC1.Cl; energy change 39 ± 1 kcal/mol, activation energy 71 ± 1 kcal/mol
4. COCC=[Si](C)C.Cl; energy change 80 ± 1 kcal/mol, activation energy 80 ± 1 kcal/mol
5. C=O.CC[Si](C)(C)Cl; energy change 10 ± 1 kcal/mol, activation energy 86 ± 1 kcal/mol
6. C.C[Si](C)(Cl)CC=O; energy change -3 ± 1 kcal/mol, activation energy 90 ± 2 kcal/mol
7. C=[O+][CH2-].C[Si](C)(C)Cl; energy change 72 ± 1 kcal/mol, activation energy 92 ± 1 kcal/mol

Reactions of CCSC1=CSNCC1
1. C=C.S=C1CCNSC1; energy change 24 ± 1 kcal/mol, activation energy 49 ± 1 kcal/mol
2. C=C(C=S)SCC.C=N; energy change 33 ± 1 kcal/mol, activation energy 49 ± 1 kcal/mol
3. CCSC(C=S)CC=N; energy change 9 ± 1 kcal/mol, activation energy 68 ± 1 kcal/mol
4. C=C(/C=[S+]\[N-]C)SCC; energy change 37 ± 1 kcal/mol, activation energy 99 ± 1 kcal/mol

Reactions of CCO/C(CN)=C(/C)CC
1. C=C.CCC(C)C(=O)CN; energy change 4 ± 1 kcal/mol, activation energy 44 ± 1 kcal/mol
2. C=C(CC)C(=C)OCC.N; energy change 8 ± 1 kcal/mol, activation energy 60 ± 1 kcal/mol
3. C=C.CC/C(C)=C(\O)CN; energy change 13 ± 1 kcal/mol, activation energy 67 ± 1 kcal/mol
4. CCC(C)=C=CN.CCO; energy change 25 ± 1 kcal/mol, activation energy 79 ± 1 kcal/mol

Reactions of O=C1CO[C@H](Cl)[C@H]2CC[C@@H]12
1. C=C(O)[C@@H]1CC[C@@H]1C(=O)Cl; energy change 1 ± 1 kcal/mol, activation energy 74 ± 1 kcal/mol
2. O/C1=C\C/C=C/C(Cl)OC1; energy change 53 ± 1 kcal/mol, activation energy 83 ± 1 kcal/mol

Reactions of O=C=C(Cl)C1CCN1
1. O=C1NCCC=C1Cl; energy change -51 ± 1 kcal/mol, activation energy 28 ± 1 kcal/mol
2. [O-]/C(Cl)=C1/C2CC[NH+]12; energy change 25 ± 1 kcal/mol, activation energy 44 ± 1 kcal/mol
3. O=C1CCNC=C1Cl; energy change -43 ± 1 kcal/mol, activation energy 53 ± 1 kcal/mol
4. C=C.N=CC(Cl)=C=O; energy change 10 ± 1 kcal/mol, activation energy 55 ± 2 kcal/mol
5. O=C[C@]1(Cl)[C@H]2CN[C@H]21; energy change 4 ± 1 kcal/mol, activation energy 59 ± 1 kcal/mol
6. O=C1[C@H](Cl)[C@@H]2CCN12; energy change -12 ± 1 kcal/mol, activation energy 65 ± 1 kcal/mol